Calculated reactions (gas phase, electronic energies; products apart; closed-shell steps only; from a machine-learned potential)

reactant: C1C[C:3]2(C[N:2]2[NH2:1])C1=[O:4]
product: C1C[C:3](C[N:2]=[NH:1])=C1[OH:4]
bonds: broken N1–H5, N2–C3; formed O4–H5
reaction energy: -5.2 ± 0.6 kcal/mol
barrier: 15.6 ± 0.6 kcal/mol

reactant: N[N:1]1[CH2:2][C:3]12CCC2=[O:4]
product: N/[N:1]=[CH:2]/[C:3]1=C([OH:4])CC1
bonds: broken N1–C3, C2–H5; formed O4–H5
reaction energy: -14.3 ± 0.6 kcal/mol
barrier: 57.5 ± 0.6 kcal/mol

reactant: C1C[C:2](=[O:3])C12CN2[NH2:1]
product: C1C[C@@:2]2([OH:3])[C@@]13CN3[NH:1]2
bonds: broken N1–H4; formed N1–C2, O3–H4
reaction energy: 21.2 ± 0.6 kcal/mol
barrier: 65.4 ± 0.6 kcal/mol

reactant: NN1C[C:1]12C[CH2:2][C:3]2=O
product: NN1C[C@:1]12C[C@@H:2]2[CH:3]=O
bonds: broken C1–C3, C2–H4; formed C1–C2, C3–H4
reaction energy: 16.3 ± 0.6 kcal/mol
barrier: 80.3 ± 0.6 kcal/mol

---

reactant: CC(N)(CCl)[C:1]#C[OH:2]
product: CC(N)(CCl)[CH:1]=C=[O:2]
bonds: broken O2–H3; formed C1–H3
reaction energy: -31.6 ± 0.6 kcal/mol
barrier: 63.7 ± 0.6 kcal/mol

reactant: OC#C[C:2](CCl)([CH3:1])[NH2:3]
product: OC#C[C:2](CCl)=[CH2:1].[NH3:3]
bonds: broken C1–H4, C2–N3; formed N3–H4
reaction energy: 16.0 ± 0.6 kcal/mol
barrier: 71.5 ± 0.6 kcal/mol

reactant: C[C:1](CCl)([NH2:2])[C:3]#CO
product: C[C:1](CCl)=[NH:2].OC#[CH:3]
bonds: broken C1–C3, N2–H4; formed C3–H4
reaction energy: 19.5 ± 0.6 kcal/mol
barrier: 73.0 ± 0.6 kcal/mol

reactant: C[C:1](N)(C#[C:2]O)[CH2:3]Cl
product: C[C:1](N)=C=[C:2](O)[CH2:3]Cl
bonds: broken C1–C3; formed C2–C3
reaction energy: -13.3 ± 0.6 kcal/mol
barrier: 80.2 ± 0.6 kcal/mol

reactant: CC(CCl)([NH2:1])[C:2]#[C:3]O
product: CC1(CCl)[NH:1]/[C:2]1=[CH:3]/O
bonds: broken N1–H4; formed N1–C2, C3–H4
reaction energy: -1.1 ± 0.6 kcal/mol
barrier: 85.8 ± 2.1 kcal/mol

reactant: C[C:1](C#CO)([NH2:2])[CH2:3]Cl
product: C[C:1](C#CO)=[NH:2].Cl[CH3:3]
bonds: broken C1–C3, N2–H4; formed C3–H4
reaction energy: 16.4 ± 0.6 kcal/mol
barrier: 86.6 ± 0.6 kcal/mol

---

reactant: c1cc[cH:2]c(CC[OH2+:1])c1
product: C1=C[CH2:2]C(CC[OH:1])=C[CH+]1
bonds: broken O1–H3; formed C2–H3
reaction energy: 5.8 ± 0.4 kcal/mol
barrier: 10.2 ± 0.4 kcal/mol